Easiest reactions found, calculated (electronic energies, gas phase; products apart; closed-shell steps only; machine-learned potential)

C[C@@H](ON(C)CCl)[C@@H]1CS1
→ C=NCCl.C[C@@H](O)[C@@H]1CS1: ΔE = -16.7 ± 0.7 kcal/mol   barrier 61.4 ± 0.7 kcal/mol
→ C/N=C/Cl.C[C@@H](O)[C@@H]1CS1: ΔE = -18.2 ± 0.7 kcal/mol   barrier 61.7 ± 0.7 kcal/mol
→ C=C(S)C(C)ON(C)CCl: ΔE = +3.5 ± 0.7 kcal/mol   barrier 64.5 ± 2.1 kcal/mol
→ C/C(=C/CS)ON(C)CCl: ΔE = +1.5 ± 0.7 kcal/mol   barrier 66.1 ± 0.7 kcal/mol